Easiest reactions found, calculated (gas phase, electronic energies; products apart; closed-shell steps only; ±1.8 kJ/mol)

reaction, barrier, reaction energy (kJ/mol)
C=C(CCC)C(O)(CC)CO>>C=C(CCC)C(=O)CO.CC,361,27
C=C(CCC)C(O)(CC)CO>>C=CCCC.CCC(=O)CO,371,42